Loss of ammonia, calculated reaction energy and barrier (electronic energies, gas phase; products apart; closed-shell steps only; ±3 kJ/mol)

reaction energy, barrier in kJ/mol
CC(C)=CC(N)/C=C(/C)O → CC(=O)/C=C/C=C(C)C.N: 10, 103
C=C(C)P(N)/N=C/C → C=C/N=P/C(=C)C.N: 133, 244
CC(=O)SCN(N)CF → CC(=O)S/C=N\CF.N: -29, 271
CC1=C(F)C(CN)C(C)(C)C1 → C=C1C(F)=C(C)CC1(C)C.N: 38, 272
NC#CCC(N)N → N.NC#C/C=C/N: 53, 278
CC(C)(N)C=O → C=C(C)C=O.N: 58, 280
C[SiH2]C(C)(CBr)CCN → C=CC(C)(CBr)[SiH2]C.N: 55, 283
CN(S)C(O)CNN → CN(S)C(O)C=N.N: -64, 285
CC(N=C=CN[SiH3])ON → CC(=O)N=C=CN[SiH3].N: -152, 298
C[C@@]1(N)O[C@@H](F)C[C@]1(O)Cl → C=C1O[C@@H](F)C[C@]1(O)Cl.N: 104, 317
C/C(Cl)=C(\C)C(C)N → C=C(Cl)/C(C)=C\C.N: 65, 321
C[C@@H]1C=C(CN)[C@@H](C)C1 → C=C1C=C(C)CC1C.N: 32, 344